Computed activation energies (gas phase, electronic energies; from a machine-learned potential, ±0.7 kcal/mol)

CS[C@]1(N)NOC[C@H](F)S1

| product | barrier (kcal/mol) | kind |
|---|---|---|
| CS/C(N)=N/OCC(F)S | 29.4 |  |
| CSN[C@]1(N)OC[C@H](F)S1 | 51.4 |  |
| CS[C@]1([NH3+])[N-]OC[C@H](F)S1 | 51.8 | [1,3] hydrogen shift |